Partners for CS(=O)(=O)C#N: lowest calculated barriers found (gas phase, no zero-point energy; relative to the pair in contact; products in contact; machine-learned potential, ±0.6 kcal/mol)

- cyanide → C#N.C=S(=O)([O-])C#N (barrier 6.6 kcal/mol, reaction energy -1.9 kcal/mol)
- borohydride → CS(=O)[O-].[BH3-][N+]#C (barrier 15.9 kcal/mol, reaction energy -32.5 kcal/mol)
- chloride → CCl.N#CS(=O)[O-] (barrier 22.1 kcal/mol, reaction energy 1.4 kcal/mol)
- bromide → CBr.N#CS(=O)[O-] (barrier 23.9 kcal/mol, reaction energy 6.3 kcal/mol)
- nitronium → CS(=O)(=O)C#[N+][O-].N#[O+] (barrier 45.7 kcal/mol, reaction energy 9.2 kcal/mol)